Calculated reactions, lowest barriers found (gas phase, no zero-point energy; reactants and products apart; ±0.03 eV)

CC/N=C(\C)CC(C)(O)Cl
- CCNC(C)(Cl)CC(C)=O: energy change -0.19 eV, Ea = 0.49 eV
- CC/N=C(\C)CC(C)=O.Cl: energy change 0.59 eV, Ea = 1.55 eV
- C=C.CC(=N)CC(C)(O)Cl: energy change 0.91 eV, Ea = 3.17 eV
- C.C=NC(=C)CC(C)(O)Cl: energy change 1.22 eV, Ea = 3.75 eV
- CC(=O)Cl.CCN=C(C)C: energy change 0.57 eV, Ea = 4.11 eV
- C.CC/N=C(\C)CC(=O)Cl: energy change 0.52 eV, Ea = 4.15 eV

BrC12C=C1N2.O=CC(F)CO
- OC[C@H](F)[C@@H](O)[C@@H]1C2=N[C@@]21Br: energy change -1.05 eV, Ea = 0.74 eV

COC(=C=O)C(O)OC(C)C
- CC(C)O.COC(=C=O)C=O: energy change 0.38 eV, Ea = 1.86 eV
- CC(C)=O.CO/C(C=O)=C\O: energy change -0.40 eV, Ea = 1.88 eV
- CC(C)OC=O.COC#CO: energy change 1.43 eV, Ea = 2.08 eV
- CO[C@H]1C(=O)O[C@@H]1OC(C)C: energy change -0.94 eV, Ea = 2.42 eV
- C=CC.COC(=C=O)C(O)O: energy change 0.85 eV, Ea = 3.03 eV
- C=O.CC(C)OC(O)C#CO: energy change 1.51 eV, Ea = 3.08 eV
- CC(C)O[C@H](O)[C@@H]1[C]OCO1: energy change 0.94 eV, Ea = 3.31 eV
- CC(C)OC(O)=C=C=O.CO: energy change 0.05 eV, Ea = 3.58 eV

C=CC(=N)CCl.CC1CCC=N1
- C[C@H]1CC[C@@H]2NC(CCl)=CCN12: energy change -1.24 eV, Ea = 0.62 eV
- CC1=N[C@H]([C@@H](C)C(=N)CCl)CC1: energy change -1.30 eV, Ea = 1.37 eV
- CC1=NC(CCC(=N)CCl)CC1: energy change -1.28 eV, Ea = 1.39 eV
- C=C[C@H](CCl)N[C@@H]1CCC(C)=N1: energy change -0.72 eV, Ea = 1.59 eV